Computed reactant, transition state and product (gas phase, electronic energies; machine-learned potential, ±0.6 kcal/mol)

C=C(O)NC(=C)CC=N → C=C([O-])/[NH+]=C(\C)CC=N ([1,5] hydrogen shift)

Start (Å)
C -2.716 -1.054 -1.479
C -2.058 -0.163 -0.738
O -2.701 0.573 0.206
N -0.698 0.144 -0.887
C 0.220 0.004 0.169
C -0.106 -0.405 1.400
C 1.608 0.435 -0.229
C 2.657 0.094 0.788
N 3.369 0.914 1.449
H -3.787 -1.139 -1.398
H -2.180 -1.690 -2.164
H -2.120 1.291 0.472
H -0.334 -0.106 -1.791
H -1.107 -0.722 1.647
H 0.640 -0.412 2.179
H 1.614 1.509 -0.427
H 1.866 -0.062 -1.171
H 2.818 -0.966 0.975
H 3.125 1.873 1.196

Saddle point (Å), 26 kcal/mol above the start
C -2.773 -0.910 -1.722
C -2.097 -0.277 -0.745
O -2.521 0.483 0.198
N -0.628 -0.405 -0.824
C 0.169 -0.006 0.149
C -0.368 0.090 1.457
C 1.541 0.495 -0.209
C 2.599 -0.007 0.737
N 3.397 0.699 1.429
H -3.846 -0.829 -1.771
H -2.243 -1.460 -2.483
H -1.505 0.567 1.047
H -0.256 -0.462 -1.759
H -0.835 -0.820 1.824
H 0.261 0.580 2.188
H 1.519 1.587 -0.190
H 1.788 0.189 -1.230
H 2.681 -1.088 0.828
H 3.228 1.693 1.272

Product (Å), 13 kcal/mol from the start
C -2.620 -0.904 -1.946
C -2.250 -0.340 -0.754
O -2.845 0.028 0.260
N -0.739 -0.162 -0.774
C 0.061 0.316 0.117
C -0.376 0.789 1.459
C 1.530 0.375 -0.197
C 2.323 -0.522 0.726
N 3.236 -0.168 1.533
H -3.660 -1.114 -2.128
H -1.899 -1.141 -2.713
H -1.456 0.852 1.515
H -0.322 -0.463 -1.645
H -0.010 0.087 2.211
H 0.101 1.748 1.664
H 1.873 1.404 -0.077
H 1.707 0.072 -1.231
H 2.074 -1.581 0.683
H 3.385 0.840 1.494

Bond lengths, start to saddle to product (Å; atoms in order): O3–H12 0.96, 1.33, 2.05; C6–H12 2.79, 1.30, 1.08


C=NC(=O)C[Si](C)(C)C → C=NC(=C)O[Si](C)(C)C ([1,3] shift of a group)

Start (Å)
C 0.296 1.009 -0.632
C 1.295 1.233 0.448
O 2.439 0.837 0.421
N 0.751 1.867 1.602
C 1.396 2.863 2.055
Si -0.459 -0.731 -0.497
C 0.878 -1.959 -0.908
C -1.085 -0.997 1.236
C -1.861 -0.823 -1.725
H -0.505 1.746 -0.573
H 0.800 1.076 -1.596
H 2.302 3.240 1.579
H 1.038 3.354 2.952
H 1.195 -1.865 -1.947
H 0.536 -2.984 -0.751
H 1.753 -1.789 -0.279
H -1.573 -1.970 1.321
H -1.803 -0.229 1.525
H -0.268 -0.967 1.957
H -2.316 -1.814 -1.715
H -1.514 -0.628 -2.740
H -2.640 -0.096 -1.489

Saddle point (Å), 35 kcal/mol above the start
C -0.440 1.453 -0.669
C 0.491 1.482 0.363
O 1.222 0.430 0.469
N 0.501 2.445 1.357
C 1.571 3.073 1.622
Si -0.153 -0.734 -0.251
C 1.168 -1.865 -0.944
C -0.772 -1.183 1.448
C -1.597 -1.098 -1.424
H -1.291 2.117 -0.683
H -0.013 1.205 -1.636
H 2.501 2.917 1.076
H 1.558 3.803 2.423
H 1.585 -1.446 -1.863
H 0.747 -2.839 -1.196
H 1.991 -1.997 -0.243
H -1.394 -2.078 1.383
H -1.388 -0.385 1.866
H 0.047 -1.375 2.138
H -1.817 -2.170 -1.411
H -1.360 -0.824 -2.454
H -2.499 -0.559 -1.132

Product (Å), -8 kcal/mol from the start
C -0.965 2.368 -0.844
C -0.027 1.852 -0.040
O 0.697 0.744 -0.368
N 0.261 2.495 1.173
C 1.214 2.039 1.885
Si 0.105 -0.813 -0.305
C 1.587 -1.866 -0.666
C -0.579 -1.125 1.396
C -1.226 -1.055 -1.579
H -1.482 3.259 -0.531
H -1.185 1.916 -1.797
H 1.817 1.180 1.595
H 1.435 2.539 2.821
H 1.988 -1.643 -1.655
H 1.331 -2.926 -0.637
H 2.378 -1.689 0.065
H -1.032 -2.115 1.458
H -1.347 -0.391 1.644
H 0.201 -1.064 2.156
H -1.574 -2.089 -1.571
H -0.858 -0.832 -2.581
H -2.084 -0.413 -1.380

Bond lengths, start to saddle to product (Å; atoms in order): C1–Si6 1.90, 2.25, 3.40; O3–Si6 3.42, 1.94, 1.67